Calculated reactions, lowest barriers found (gas phase, no zero-point energy; products apart; closed-shell steps only)

From CCC(O)N1CC=NC1=N
* CCC(O)/N=C/CN=C=N, barrier 242 ± 3 kJ/mol; reaction energy 104 ± 3 kJ/mol
* CCC(O)N(C#N)CC=N, barrier 314 ± 3 kJ/mol; reaction energy 87 ± 3 kJ/mol
* CCC(O)N/C=C\N=C=N, barrier 318 ± 3 kJ/mol; reaction energy 89 ± 3 kJ/mol
* CCC(O)NC/C=N\C#N, barrier 339 ± 3 kJ/mol; reaction energy 90 ± 3 kJ/mol
* CC.N=C1N=CCN1C=O, barrier 395 ± 3 kJ/mol; reaction energy 44 ± 3 kJ/mol

---

From O=[N+]([O-])[C@@H]1C=CCC[C@H]1[N+](=O)[O-]
* O=NO[C@H]1C=C[C@H]([N+](=O)[O-])CC1, barrier 178 ± 4 kJ/mol; reaction energy 6 ± 4 kJ/mol
* O=NO.O=[N+]([O-])C1=CC=CCC1, barrier 193 ± 4 kJ/mol; reaction energy 62 ± 4 kJ/mol
* O=NO[C@@H]1C=CCC[C@H]1[N+](=O)[O-], barrier 261 ± 4 kJ/mol; reaction energy 4 ± 4 kJ/mol
* O=[N+]([O-])C1CCC=C/C1=[N+](/[O-])O, barrier 267 ± 4 kJ/mol; reaction energy 24 ± 4 kJ/mol
* O=[N+]([O-])C1CCC=C/C1=[N+](\[O-])O, barrier 273 ± 4 kJ/mol; reaction energy 26 ± 4 kJ/mol

---

From C=C(C)C(=C)C(=O)CF
* CC1=C(C(=O)CF)CC1, barrier 170 ± 3 kJ/mol; reaction energy 12 ± 3 kJ/mol
* C=C1C(=O)[C@@H](F)C[C@H]1C, barrier 285 ± 9 kJ/mol; reaction energy -79 ± 3 kJ/mol
* C#CC.C=C=C(O)CF, barrier 356 ± 3 kJ/mol; reaction energy 256 ± 3 kJ/mol